Computed reactions and barriers (electronic energies, gas phase; relative to separate molecules; machine-learned potential, ±0.9 kcal/mol)

reactant: CC1=[C:1](O)[CH:2]1O.CNC#C[C:4]#[CH:3]
product: CNC#C[C:4]([C:1]1(O)C(C)=[C:2]1O)=[CH2:3]
bonds: broken C2-H5; formed C1-C4, H5-C3
barrier: 35.4 kcal/mol
reaction energy: -37.9 kcal/mol